Easiest reactions found, calculated (electronic energies, gas phase; relative to separate molecules; products apart, ions in contact; closed-shell steps only)

Reactant: CC/C=C(/CC(C)O)C(=N)F
Product: CC/C=C1/CC(C)OC1=N.F
Reaction energy: -0.10 ± 0.03 eV
Barrier: 2.12 ± 0.03 eV

Reactant: CC/C=C(/CC(C)O)C(=N)F
Product: C=C(CCC)C(=N)F.CC=O
Reaction energy: 0.57 ± 0.03 eV
Barrier: 2.17 ± 0.03 eV

Reactant: CC/C=C(/CC(C)O)C(=N)F
Product: CC/C=C1/C[C@H](C)O[C@]1(N)F
Reaction energy: -0.42 ± 0.03 eV
Barrier: 2.17 ± 0.03 eV

Reactant: CC/C=C(/CC(C)O)C(=N)F
Product: C/C=C\C(CC(C)O)=C(/N)F
Reaction energy: 0.34 ± 0.03 eV
Barrier: 2.19 ± 0.03 eV

Reactant: CC/C=C(/CC(C)O)C(=N)F
Product: C=CC/C(=C/CC)C(=N)F.O
Reaction energy: 0.70 ± 0.03 eV
Barrier: 3.15 ± 0.03 eV

* * *

Reactant: C=C([O-])OC
Product: C#C[O-].CO
Reaction energy: 0.68 ± 0.01 eV
Barrier: 1.58 ± 0.01 eV

Reactant: C=C([O-])OC
Product: [CH2-]OC(C)=O
Reaction energy: 1.15 ± 0.01 eV
Barrier: 1.70 ± 0.01 eV

Reactant: C=C([O-])OC
Product: CCC(=O)[O-]
Reaction energy: -1.62 ± 0.01 eV
Barrier: 2.39 ± 0.09 eV

Reactant: C=C([O-])OC
Product: C=C(O)O[CH2-]
Reaction energy: 2.28 ± 0.01 eV
Barrier: 2.51 ± 0.01 eV

Reactant: C=C([O-])OC
Product: C=C([O-])CO
Reaction energy: -0.24 ± 0.01 eV
Barrier: 2.84 ± 0.01 eV

Reactant: C=C([O-])OC
Product: [CH-]=C(O)OC
Reaction energy: 2.19 ± 0.01 eV
Barrier: 3.09 ± 0.01 eV

Reactant: C=C([O-])OC
Product: C=C([O-])[OH+][CH2-]
Reaction energy: 2.78 ± 0.01 eV
Barrier: 3.44 ± 0.01 eV

* * *

Reactant: C=C=C1CSSP(F)O1
Product: C#CC(=C)OP(F)SS
Reaction energy: 0.76 ± 0.03 eV
Barrier: 2.21 ± 0.09 eV

Reactant: C=C=C1CSSP(F)O1
Product: C=C1SCC1=O.FP=S
Reaction energy: 0.36 ± 0.03 eV
Barrier: 2.57 ± 0.09 eV

* * *

Reactant: Cl/C=[O+]/Cc1ccncc1
Product: Cl[C@H]1OCC2=CC=[N+]=C[C@@H]21
Reaction energy: 0.56 ± 0.03 eV
Barrier: 0.88 ± 0.03 eV

* * *

Reactant: C/C(=C(\C)C1CC1)C(C)C
Product: C=CC/C(C)=C(/C)C(C)C
Reaction energy: -0.26 ± 0.02 eV
Barrier: 2.68 ± 0.09 eV

* * *

Reactant: C=C(O)/C(Cl)=C\C
Product: CC1CC(O)=C1Cl
Reaction energy: 0.15 ± 0.02 eV
Barrier: 1.87 ± 0.02 eV

* * *

Reactant: CC/C(F)=C(\CC)NC
Product: CC=C=C(CC)NC.F
Reaction energy: 1.07 ± 0.03 eV
Barrier: 3.13 ± 0.03 eV

* * *

Reactant: COC1(P)C=CC=C(C)O1
Product: CO/C(P)=C/C=C\C(C)=O
Reaction energy: 0.07 ± 0.03 eV
Barrier: 0.92 ± 0.03 eV

Reactant: COC1(P)C=CC=C(C)O1
Product: CO/C(P)=C\C=C/C(C)=O
Reaction energy: 0.14 ± 0.03 eV
Barrier: 0.92 ± 0.03 eV

Reactant: COC1(P)C=CC=C(C)O1
Product: COC1=CC=CC(C)(P)O1
Reaction energy: -0.05 ± 0.03 eV
Barrier: 1.43 ± 0.03 eV

Reactant: COC1(P)C=CC=C(C)O1
Product: COC1(C)C=CC=C(P)O1
Reaction energy: -0.22 ± 0.03 eV
Barrier: 1.94 ± 0.03 eV

Reactant: COC1(P)C=CC=C(C)O1
Product: C=O.CC1=CCC=C(P)O1
Reaction energy: 0.51 ± 0.03 eV
Barrier: 1.95 ± 0.03 eV

Reactant: COC1(P)C=CC=C(C)O1
Product: CO.Cc1cccc(=P)o1
Reaction energy: 0.28 ± 0.03 eV
Barrier: 1.99 ± 0.03 eV

* * *

Reactant: NC(=O)C1(Cl)COPC1
Product: N=C(O)C1(Cl)COPC1
Reaction energy: 0.57 ± 0.03 eV
Barrier: 2.06 ± 0.03 eV

Reactant: NC(=O)C1(Cl)COPC1
Product: Cl.NC(=O)C1=CPOC1
Reaction energy: 0.73 ± 0.03 eV
Barrier: 2.22 ± 0.03 eV

Reactant: NC(=O)C1(Cl)COPC1
Product: C=POC/C(Cl)=C(/N)O
Reaction energy: 1.59 ± 0.03 eV
Barrier: 2.68 ± 0.03 eV

Reactant: NC(=O)C1(Cl)COPC1
Product: N[C@H]1OP2C[C@]1(Cl)CO2
Reaction energy: -0.42 ± 0.03 eV
Barrier: 3.22 ± 0.03 eV

Reactant: NC(=O)C1(Cl)COPC1
Product: ClC1COPC1.N=C=O
Reaction energy: 0.74 ± 0.03 eV
Barrier: 3.83 ± 0.03 eV

* * *

Reactant: C=CC(Br)OC.O=c1oocc1[SiH3]
Product: CO/C(Br)=C/C[C@H]1OOC(=O)[C@@H]1[SiH3]
Reaction energy: -0.60 ± 0.04 eV
Barrier: 1.57 ± 0.04 eV

Reactant: C=CC(Br)OC.O=c1oocc1[SiH3]
Product: CO/C(Br)=C\C[C@H]1OOC(=O)[C@@H]1[SiH3]
Reaction energy: -0.57 ± 0.04 eV
Barrier: 1.74 ± 0.04 eV

Reactant: C=CC(Br)OC.O=c1oocc1[SiH3]
Product: CO/C(Br)=C/CC1([SiH3])COOC1=O
Reaction energy: -0.36 ± 0.04 eV
Barrier: 1.95 ± 0.04 eV

Reactant: C=CC(Br)OC.O=c1oocc1[SiH3]
Product: CO/C(Br)=C/CC1(O)OOC=C1[SiH3]
Reaction energy: 0.06 ± 0.04 eV
Barrier: 2.16 ± 0.04 eV

* * *

Reactant: CCC[C@H](C)[C@](Cl)(CC)OC
Product: CCC/C(C)=C(/CC)OC.Cl
Reaction energy: 0.92 ± 0.03 eV
Barrier: 1.54 ± 0.03 eV

Reactant: CCC[C@H](C)[C@](Cl)(CC)OC
Product: C.CC/C=C/C(Cl)(CC)OC
Reaction energy: 0.86 ± 0.03 eV
Barrier: 4.05 ± 0.09 eV

* * *

Reactant: C[C@H]1C=N[C@@H](C)[C@@H](Br)[SiH2][C@@H]1C
Product: C[C@H]1[C@H]([SiH2]Br)[C@H](C)N=C[C@@H]1C
Reaction energy: -1.48 ± 0.03 eV
Barrier: 2.35 ± 0.03 eV

Reactant: C[C@H]1C=N[C@@H](C)[C@@H](Br)[SiH2][C@@H]1C
Product: C[C@H]1C=[SiH][C@H](C)[C@@H](C)C=[NH+]1.[Br-]
Reaction energy: 1.04 ± 0.03 eV
Barrier: 2.90 ± 0.09 eV